Calculated relative energies of isomers, kcal/mol (gas phase, electronic energies; best shapes found; from a machine-learned potential, ±0.5 kcal/mol)

C=C[C@@]1(S)CO[C@H](F)O1  0.0
C=CC(=S)COC(O)F  5.6
C=CC(=S)OC(F)OC  6.5

CC1(Br)CCNS1  0.0
C/C(=C/CN)SBr  6.1
C=NSC(C)(C)Br  11.4

CC1(C)CCBO1  0.0
CC(C)=CCBO  9.3
C=C(C)CCBO  11.9
CCC1(C)CBO1  18.1
C=C(C)OBCC  21.5
C[BH-]1CCC(C)=[O+]1  27.7
BOC(C)(C)C=C  31.7

CCC1NCN[SiH2]O1  0.0
CC/C=N/CN[SiH2]O  3.0
C/C=C\NCN[SiH2]O  6.5